Loss of formaldehyde: 15 computed examples (gas phase, no zero-point energy; products apart; closed-shell steps only; ±3 kJ/mol)

barrier, reaction energy in kJ/mol
CC(=O)OCC(=S)OCO>>C=O.CC(=O)OCC(=O)S  100  56
C#CCC(=S)OCO>>C#CCC(=O)S.C=O  100  59
OCOC(=S)CCl>>C=O.O=C(S)CCl  102  58
CN(C)COC(=S)CCN>>C=O.CN(C)C(=S)CCN  160  44
C=C(C)/C(=C/C)N(O)CO>>C=C(C)/C(=C/C)NO.C=O  187  72
OCCCC(=S)OCBr>>C=O.OCCCC(=S)Br  214  92
NC1(SCO)C=C1>>C=O.NC1(S)C=C1  229  90
CC(=S)OCS>>C=O.CC(=S)S  248  87
CC(=S)OCO>>C=O.CC(O)=S  271  70
C#CCCOC(C)=S>>C=C=CC(C)=S.C=O  272  85
CC(C)CC(C)(C=N)C=O>>C/C(C=N)=C/C(C)C.C=O  300  105
COC(=S)CC(F)(F)F>>C=O.FC(F)(F)CC=S  346  116
COC(=S)CC(C)(C)C>>C=O.CC(C)(C)CC=S  347  119
CC(=S)OCC#N>>C=O.[C-]#[N+]C(C)=S  352  186
CC(=S)OCCCO>>C=O.CCOC(C)=S  397  74